Loss of methane, calculated (gas phase, no zero-point energy; products apart, ions in contact; closed-shell steps only)

barrier, reaction energy in kcal/mol
- C=C(C)/C(=C(/N)Cl)C(C)(C)O → C.C=C(C)/C(C(=N)Cl)=C(/C)O: 62 ± 1, 10 ± 1
- C/N=C(\OC)OC(N)N → C.C=NC(=O)OC(N)N: 72 ± 1, -2 ± 1
- CC1(C)OCN=C1N → C.Cc1ocnc1N: 73 ± 1, 9 ± 1
- CC(=O)Nc1ccc(N)cc1 → C.Nc1ccc(N=C=O)cc1: 84 ± 1, 15 ± 1
- CCCO[C@H](CC)[C@@H](C)N → C.CCCOC(C=N)CC: 87 ± 2, 16 ± 1
- CC(C)(C)[NH+]1CC1CO → C.CC(C)=[N+]1CC1CO: 87 ± 1, 22 ± 1
- C=C(C)/C(=C(/N)Cl)C(C)(C)O → C.C=C(C)/C(C(C)=O)=C(/N)Cl: 89 ± 1, -2 ± 1
- C[C@H]1CO[C@@](C)(N)[C@H](F)C1 → C.C[C@H]1COC(=N)[C@H](F)C1: 91 ± 2, 15 ± 1
- CCC(C)(C)NPC → C.CC/C(C)=N\PC: 99 ± 1, 14 ± 1
- CC(C)SCC(C)(C)O → C.C/C(O)=C\SC(C)C: 110 ± 1, 18 ± 1